Easiest reactions found, calculated (gas phase, electronic energies; reactants and products apart; closed-shell steps only; from a machine-learned potential)

Reactions of CC/C=C(/C)C[SiH3]
* CCCC1(C)C[SiH2]1, barrier 55.7 ± 0.5 kcal/mol, ΔE 12.6 ± 0.5 kcal/mol
* C=C(C)/C=C/C.[SiH4], barrier 59.8 ± 0.5 kcal/mol, ΔE 26.7 ± 0.5 kcal/mol
* CC1=CC(C)[SiH2]C1.[H][H], barrier 78.9 ± 0.5 kcal/mol, ΔE 12.4 ± 0.5 kcal/mol
* C.C=C/C(C)=C/[SiH3], barrier 81.8 ± 0.5 kcal/mol, ΔE 18.3 ± 0.5 kcal/mol
Reactions of O=C1CP1[BH2-][O+]1CC(F)N1
* BOCC(F)[NH+]=P1=C([O-])C1, barrier 18.6 ± 2.1 kcal/mol, ΔE -78.2 ± 0.7 kcal/mol
Reactions of C/C(O)=C(/N)F.OC(=C=S)CF
* CC(=[OH+])C(N)(F)/C([S-])=C(\O)CF, barrier 8.8 ± 0.9 kcal/mol, ΔE -11.8 ± 0.9 kcal/mol
Reactions of CC#CC(C)(CO)CC(=O)O
* C=O.CC=C=C(C)CC(=O)O, barrier 47.8 ± 0.4 kcal/mol, ΔE 20.9 ± 0.5 kcal/mol
* CC#CC(C)(C)CO.O=C=O, barrier 76.9 ± 0.4 kcal/mol, ΔE -6.8 ± 0.4 kcal/mol
* CC#CC(C)(C=C=O)CO.O, barrier 77.6 ± 0.4 kcal/mol, ΔE 38.1 ± 0.4 kcal/mol
* CC1=CC(C)(CC(=O)O)CO1, barrier 81.1 ± 0.4 kcal/mol, ΔE -26.0 ± 0.4 kcal/mol
* CC1=C(O)C(C)(CO)CC1=O, barrier 99.7 ± 0.5 kcal/mol, ΔE -25.7 ± 0.4 kcal/mol